Computed activation energies (gas phase, electronic energies; relative to separate molecules; closed-shell steps only; from a machine-learned potential)

# NCC1CCNCS1
1. C=NCCC(S)CN; activation energy 49.7 ± 0.6 kcal/mol
2. C=CC(CN)SCN; activation energy 76.2 ± 0.6 kcal/mol
3. NC/C=C/CNCS; activation energy 77.0 ± 2.1 kcal/mol
4. N/C=C/CCNCS; activation energy 80.7 ± 2.1 kcal/mol
5. NCCCCNC=S; activation energy 82.6 ± 2.1 kcal/mol
6. NC/C=C\CNCS; activation energy 83.1 ± 0.6 kcal/mol
7. C=NCSC(C)CN; activation energy 108.2 ± 0.6 kcal/mol

---

# C=C/C=C/c1ccc(F)cc1.P
1. C/C=C\C(P)c1ccc(F)cc1; activation energy 32.1 ± 0.9 kcal/mol

---

# C=C/C=C/c1ccc(F)cc1.O=CO
1. O[C@@H]1OCC=C[C@@H]1c1ccc(F)cc1; activation energy 37.0 ± 1.0 kcal/mol
2. O=C(O)C/C=C\Cc1ccc(F)cc1; activation energy 42.2 ± 1.0 kcal/mol
3. C=C=CC(c1ccc(F)cc1)C(O)O; activation energy 56.8 ± 1.0 kcal/mol

---

# C=C(C)CN.S
1. CC(C)(S)CN; activation energy 40.1 ± 0.5 kcal/mol
2. CC(CN)CS; activation energy 49.7 ± 0.5 kcal/mol
3. C=C(C)CS.N; activation energy 64.0 ± 2.0 kcal/mol

---

# CO[C@@H]1C(F)=NN[C@H]1F
1. COC1C=NN=C1F.F; activation energy 51.0 ± 0.6 kcal/mol
2. CO/C=C(\F)[N-]/[NH+]=C/F; activation energy 64.5 ± 0.7 kcal/mol

---

# C=C/C=C\[SiH3].c1c[nH]cn1
1. [SiH3][C@@H]1C=CC[C@H]2NC=N[C@@H]12; activation energy 32.1 ± 0.7 kcal/mol
2. [SiH3][C@@H]1C=CC[C@H]2N=CN[C@@H]12; activation energy 32.8 ± 0.7 kcal/mol
3. C[C@@H](/C=C\[SiH3])[C@@H]1C=NC=N1; activation energy 46.0 ± 0.7 kcal/mol
4. C/C=C/[C@@H]([SiH3])[C@H]1C=NC=N1; activation energy 54.5 ± 0.7 kcal/mol
5. [SiH3]/C=C\CCn1ccnc1; activation energy 55.9 ± 0.7 kcal/mol
6. [SiH3]C/C=C/Cc1cnc[nH]1; activation energy 66.5 ± 0.7 kcal/mol
7. [SiH3]C/C=C/Cn1ccnc1; activation energy 68.0 ± 0.7 kcal/mol
8. C=C=CC([SiH3])N1C=CNC1; activation energy 70.5 ± 0.7 kcal/mol

---

# C=C/C=C/c1ccc(N)cc1.C=[N+](C)[O-]
1. C=C[C@@H]1CN(C)O[C@H]1c1ccc(N)cc1; activation energy 13.9 ± 1.1 kcal/mol

---

# C=C(C)S(C)(=O)=O.P
1. CC(CP)S(C)(=O)=O; activation energy 43.2 ± 0.6 kcal/mol
2. C=C(C)S(C)(=O)(O)P; activation energy 56.5 ± 0.6 kcal/mol

---

# CNNC(N=O)OC
1. CN=N.CO/C=N/O; activation energy 33.3 ± 0.6 kcal/mol
2. C=O.CNN/C=N/O; activation energy 38.8 ± 0.6 kcal/mol
3. CNN/C(=N\O)OC; activation energy 66.7 ± 0.6 kcal/mol

---

# C/C(=C\C(F)F)CF
1. C=C(/C=C/F)CF.F; activation energy 62.2 ± 0.6 kcal/mol
2. CC(=C=CF)CF.F; activation energy 79.3 ± 0.6 kcal/mol

---

# C=C/C=C/C
1. CC1C=CC1; activation energy 46.1 ± 0.3 kcal/mol
2. C=C=CCC; activation energy 84.9 ± 0.2 kcal/mol
3. CC=C=CC; activation energy 85.7 ± 0.2 kcal/mol
4. C#C.C=CC; activation energy 115.0 ± 0.2 kcal/mol

---

# C/C=C(/O)[BH2-]NC=[N+]=CCl
1. C/C=C(/O)BN/C=N\CCl; activation energy 7.5 ± 0.7 kcal/mol